Computed reactions and barriers (gas phase, no zero-point energy; products apart; from a machine-learned potential, ±1.8 kJ/mol)

CO[C:1](O)([OH:2])[Br:3] → CO[C:1](O)=[O:2].[BrH:3] (loss of hydrogen bromide): broken C1–Br3, O2–H4; formed Br3–H4; Ea = 41 kJ/mol   reaction energy -42 kJ/mol

C[O:1][C:2](O)(Br)[OH:3] → C[OH:1].O[C:2](Br)=[O:3] (loss of methanol): broken O1–C2, O3–H4; formed O1–H4; Ea = 187 kJ/mol   reaction energy 20 kJ/mol

CO[C:1](Br)([OH:2])[OH:3] → CO[C:1](Br)=[O:3].[OH2:2] (loss of water): broken C1–O2, O3–H4; formed O2–H4; Ea = 191 kJ/mol   reaction energy -3 kJ/mol

O[C:3](O)([O:2][CH3:1])[Br:4] → O[C:3](O)=[O:2].[CH3:1][Br:4] (loss of bromomethane): broken C1–O2, C3–Br4; formed C1–Br4; Ea = 207 kJ/mol   reaction energy -69 kJ/mol